Calculated reactions, lowest barriers found (gas phase, no zero-point energy; relative to separate molecules; machine-learned potential, ±0.9 kcal/mol)

{
 "reactant": "N#C[C@H]1C[C@@H]1O.O=C=C1N=CC1=O",
 "reactions_kcal_mol": [
  {
   "product": "O=C1N=C([C@H]2C[C@@H]2O)OC2=CN=C12",
   "barrier": 18.2,
   "reaction_energy": 3.2,
   "type": "[6+2] cycloaddition"
  },
  {
   "product": "N#C[C@H]1C[C@@H]1OC(=O)C1=NCC1=O",
   "barrier": 56.7,
   "reaction_energy": -40.4,
   "type": "addition"
  }
 ]
}